Easiest reactions found, calculated (electronic energies, gas phase; reactants and products apart; closed-shell steps only; machine-learned potential)

C=N[C@]1(F)C[C@]1(C)O
* C/N=C(\F)CC(C)=O, activation energy 43.6 ± 0.6 kcal/mol; ΔE = -28.2 ± 0.6 kcal/mol

CC1CCC(=O)OC1=S
* CC1CCC(=O)SC1=O, activation energy 40.4 ± 0.7 kcal/mol; ΔE = -8.6 ± 0.6 kcal/mol  ([1,3] shift of a group)
* CC(CC=C=O)C(=O)S, activation energy 53.1 ± 0.6 kcal/mol; ΔE = +17.8 ± 0.6 kcal/mol
* CC(CC=C=O)C(O)=S, activation energy 59.5 ± 0.6 kcal/mol; ΔE = +19.6 ± 0.6 kcal/mol
* C=CC(=O)O/C(S)=C\C, activation energy 71.0 ± 0.6 kcal/mol; ΔE = +26.9 ± 0.6 kcal/mol

C#CC(=O)C1(C)CCN1
* C=C=C=O.CC1=NCC1, activation energy 47.6 ± 0.6 kcal/mol; ΔE = +23.6 ± 0.6 kcal/mol
* C=C1C(=O)C2(C)CCN12, activation energy 60.3 ± 2.1 kcal/mol; ΔE = -10.4 ± 0.6 kcal/mol

CCC(C)(C)C(C)CC=N
* C#N.CCC(C)(C)C(C)C, activation energy 106.1 ± 0.7 kcal/mol; ΔE = +8.1 ± 0.7 kcal/mol  (loss of hydrogen cyanide)
* CCC(C)(CC=N)C(C)C, activation energy 113.0 ± 0.7 kcal/mol; ΔE = +1.6 ± 0.7 kcal/mol

CP(S)C1=C(Br)ONC=C1
* CP(S)/C(=C/C=N)C(=O)Br, activation energy 9.3 ± 0.7 kcal/mol; ΔE = -45.8 ± 0.7 kcal/mol  (ring opening)
* CP(S)C1=CC=NOC1Br, activation energy 41.2 ± 0.7 kcal/mol; ΔE = -16.1 ± 0.7 kcal/mol  ([1,5] hydrogen shift)

C[C@H]1NS[C@]2(NC[C@@H]2Cl)S1
* C/C=N/S[C@@]1(S)NC[C@@H]1Cl, activation energy 39.6 ± 0.7 kcal/mol; ΔE = +15.5 ± 0.7 kcal/mol
* C[C@H](S)NSC1=NC[C@@H]1Cl, activation energy 45.1 ± 0.7 kcal/mol; ΔE = +14.4 ± 0.7 kcal/mol
* C[C@H]1NS[C@@]2(C=CN2)S1.Cl, activation energy 72.5 ± 0.7 kcal/mol; ΔE = +24.5 ± 0.7 kcal/mol  (loss of hydrogen chloride)

C=C(N)N1OO1.CC1=CSNN1
* C=C(N)N([O-])OC1(C)C=[S+]NN1, activation energy 8.0 ± 0.8 kcal/mol; ΔE = -44.9 ± 2.2 kcal/mol

CNC1N=C(N)C=CN1
* CN.Nc1ccncn1, activation energy 38.5 ± 0.6 kcal/mol; ΔE = -4.8 ± 0.6 kcal/mol  (loss of methylamine)
* CN[C-]1N=C(N)CC=[NH+]1, activation energy 47.9 ± 0.7 kcal/mol; ΔE = +26.1 ± 0.6 kcal/mol  (hydrogen shift)
* CNC1NC=CC(=N)N1, activation energy 48.4 ± 0.6 kcal/mol; ΔE = +3.7 ± 0.6 kcal/mol  ([1,3] hydrogen shift)
* CNC1N=CC=C(N)N1, activation energy 52.3 ± 0.6 kcal/mol; ΔE = +5.0 ± 0.6 kcal/mol  ([1,5] hydrogen shift)
* CNC1C=C(N)N=CN1, activation energy 54.9 ± 0.6 kcal/mol; ΔE = +2.3 ± 0.6 kcal/mol  ([1,5] shift of a group)